Lowest calculated barriers found (electronic energies, gas phase; reactants and products apart)

Start: BrC1=NCCO1.FC1=CCN=N1

| product | barrier (kcal/mol) | reaction energy (kcal/mol) | kind |
|---|---|---|---|
| BrC1=NCCO1.Fc1cc[nH]n1 | 12.8 ± 0.9 | -27.3 ± 0.8 | [1,5] hydrogen shift |
| FC1=NN2C[C@H]1N1CCO[C@]21Br | 30.9 ± 0.9 | -7.9 ± 0.8 | [4+2] cycloaddition |
| F[C@]1([C@@]2(Br)N=CCO2)CCN=N1 | 44.1 ± 0.9 | -24.4 ± 0.8 | addition |


Start: CC1CN(CF)O1

| product | barrier (kcal/mol) | reaction energy (kcal/mol) | kind |
|---|---|---|---|
| C=NCF.CC=O | 39.2 ± 2.1 | -26.2 ± 0.5 | retro-[2+2] cycloaddition |
| CC1CN(F)CO1 | 63.8 ± 0.6 | -6.4 ± 0.5 |  |
| C=CCN(O)CF | 66.2 ± 0.5 | -3.6 ± 0.5 |  |
| C=NOC(C)CF | 75.8 ± 0.5 | -10.3 ± 0.5 |  |


Start: B.Fc1ccc(C2CO2)cc1

| product | barrier (kcal/mol) | reaction energy (kcal/mol) | kind |
|---|---|---|---|
| B[C@@]1([C@H]2CO2)C=C[C@H](F)C=C1 | 38.2 ± 0.8 | 1.9 ± 0.8 | addition |
| B[C@H]1C=C([C@H]2CO2)CC=C1F | 38.8 ± 0.8 | -1.4 ± 0.8 | addition |
| B[C@H]1C=C(F)CC=C1[C@H]1CO1 | 40.7 ± 0.9 | -2.3 ± 0.8 | addition |
| FC1=C[C@H]2[BH2-][O+]3C[C@@H]3C2=CC1 | 41.0 ± 0.8 | -13.2 ± 0.8 |  |